Isomers, calculated energies in kJ/mol (gas phase, no zero-point energy; best shapes found; ±2 kJ/mol)

| isomer | energy |
|---|---|
| C[C@H]1C=C(F)[C@H](O)C1 | 0 |
| C[C@@H]1C[C@H]2O[C@@]2(F)C1 | 17 |
| CC(C)/C=C(/F)C=O | 29 |
| O[C@@H]1C[C@H]2C[C@H]2[C@@H]1F | 35 |
| CC(/C=C/F)CC=O | 37 |
| C[C@@H]1C[C@]2(O)[C@H]1[C@@H]2F | 118 |

| isomer | energy |
|---|---|
| FC1(Cl)CCCN1 | 0 |
| CCC/N=C(/F)Cl | 53 |
| CC/C=N/C(F)Cl | 62 |
| CC/C=[NH+]/[C-](F)Cl | 238 |